[1,2] hydrogen shift, calculated (gas phase, no zero-point energy; closed-shell steps only)

barrier, reaction energy in kcal/mol
C=C1[C@@H](F)C=N[C@@H]1C>>C=C1[C@@H](F)[C]N[C@@H]1C  80.5 ± 0.6  34.1 ± 0.6
ClC#CC1=CCO1>>ClC#C[C-]1CC=[O+]1  60.8 ± 0.5  40.6 ± 2.1
CC1(C)CCC(S)N2NN21>>CC1(C)CCC(S)N2[N-][NH+]21  62.0 ± 0.7  30.6 ± 0.7
CCC#CSC#CN>>CCC#CS[C]C=N  73.5 ± 0.6  23.3 ± 0.6
CC(=O)C1CCN=C1C>>CC(=O)C1CC=[NH+][C-]1C  78.4 ± 0.6  40.5 ± 0.6
C[C@@H](CN)[C@@]1(N)CO1>>C[C@@H](CN)[C@@]1(N)[CH-][OH+]1  73.6 ± 0.6  61.6 ± 0.6
O=Cc1c[nH]cc1CN=S>>O=Cc1c[nH]cc1/C=[NH+]\[S-]  36.1 ± 2.1  -23.0 ± 2.1
C=CC(=C=CO)CO>>C=C/C(=C\[C]O)CO  59.9 ± 0.3  28.2 ± 0.3
CCC(C)SC#CN>>CCC(C)S[C]C=N  73.3 ± 0.6  24.1 ± 0.6
O=C=N[Si]1(F)CS1>>O=C=N[Si]1(F)[CH-][SH+]1  72.2 ± 0.5  53.6 ± 0.5
S=C=NCc1ccncc1>>[S+]#CNC=C1C=C[N-]C=C1  83.5 ± 0.7  54.4 ± 2.1
O=C1NCN1O>>O=C1NC[NH+]1[O-]  55.4 ± 0.4  26.4 ± 0.4